Loss of hydrogen chloride: 6 computed examples (electronic energies, gas phase; products apart; closed-shell steps only; from a machine-learned potential, ±2 kJ/mol)

barrier, reaction energy in kJ/mol
COCCC(Cl)C#CS → COC/C=C/C#CS.Cl: 233, 67
COCCC(Cl)C#CS → COCCC=C=C=S.Cl: 198, 52
COCNCCl → C=NCOC.Cl: 124, 80
N#CC(O)(CN)CCl → Cl.N#CC(=O)CCN: 258, 49
N#CC(O)CCl → C=C(O)C#N.Cl: 282, 57
O=C(/C=C/Cl)CBr → C#CC(=O)CBr.Cl: 347, 146